Calculated reactions, lowest barriers found (gas phase, no zero-point energy; relative to separate molecules; products apart, ions in contact; closed-shell steps only; from a machine-learned potential)

From CN(C)C.N/C=C\[N+](=O)[O-]
1. C[N+](C)(C)[O-].N/C=C\N=O; barrier 247 ± 3 kJ/mol; ΔE = +147 ± 3 kJ/mol

From C#C/C=C\[N+](=O)[O-].CP(C)C
1. CP(C)CCc1cc[n+]([O-])o1; barrier 259 ± 4 kJ/mol; ΔE = -218 ± 3 kJ/mol

From C/C=C\[N+](=O)[O-].CP(C)C
1. C/C=C\N1OP(C)(C)(C)O1; barrier 80 ± 3 kJ/mol; ΔE = -71 ± 3 kJ/mol
2. C/C=C/[P+](C)(C)C.O=N[O-]; barrier 208 ± 9 kJ/mol; ΔE = -28 ± 3 kJ/mol

From CP(C)/C=C/[N+](=O)[O-].CP(C)C
1. CP(C)/C=C/N1OP(C)(C)(C)O1; barrier 78 ± 4 kJ/mol; ΔE = -69 ± 4 kJ/mol
2. CP(C)(C)=O.CP(C)/C=C/N=O; barrier 125 ± 4 kJ/mol; ΔE = -175 ± 4 kJ/mol
3. CP(C)/C=C\[P+](C)(C)C.O=N[O-]; barrier 142 ± 4 kJ/mol; ΔE = -21 ± 4 kJ/mol

From CC(C)/C=C\[N+](=O)[O-].CP(C)C
1. CC(C)/C=C\N1OP(C)(C)(C)O1; barrier 87 ± 4 kJ/mol; ΔE = -70 ± 4 kJ/mol
2. CC(C)/C=C\N=O.CP(C)(C)=O; barrier 140 ± 4 kJ/mol; ΔE = -188 ± 4 kJ/mol

From O.O.O=[N+]([O-])/C=C\[SiH3]
1. O.O/C=C\[SiH3].O=NO; barrier 189 ± 2 kJ/mol; ΔE = +1 ± 2 kJ/mol